[4+2] cycloaddition: 10 computed examples (electronic energies, gas phase; relative to separate molecules; closed-shell steps only; from a machine-learned potential, ±0.9 kcal/mol)

barrier in kcal/mol
BrC1=NC=NC1.NC(=O)/C=C/Cl → NC1=C[C@@H](Cl)N2CC(Br)=N[C@H]2O1: 22.3
O=C(Cl)COC(F)(F)F.c1cc[nH]c1 → FC(F)(F)OC[C@@]1(Cl)O[C@@H]2C=C[C@H]1N2: 26.4
C=CC(=C)C.N#CCC(=O)Cl → CC1=CCN=C(CC(=O)Cl)C1: 28.8
C=C(C)CC(=O)Cl.C=CC(=C)C → C=C(C)CC1(Cl)CC(C)=CCO1: 29.3
O=C(Cl)C[SiH3].c1ccoc1 → [SiH3]C[C@@]1(Cl)O[C@H]2C=C[C@@H]1O2: 31.2
C=COC.O=C(Cl)Cc1ccncc1 → CO[C@@H]1C[C@H]2C=N[C@@H]1C=C2CC(=O)Cl: 32.4
Nc1ccc(CC(=O)Cl)cc1.c1ccoc1 → N[C@]12C=C[C@](CC(=O)Cl)(C=C1)[C@@H]1C=CO[C@@H]12: 42.1
CC(=O)Cl.Oc1ccccc1 → C[C@@]1(Cl)O[C@H]2C=C[C@@H]1C(O)=C2: 45.6
CC(=O)CC(=O)Cl.c1ccncc1 → CC1(CC(=O)Cl)OC2C=CN1C=C2: 51.1
NC(=O)CC(=O)Cl.Oc1ccccc1 → N[C@@]1(CC(=O)Cl)O[C@@H]2C=C[C@H]1C(O)=C2: 55.6